Lowest calculated barriers found (electronic energies, gas phase; reactants and products apart; closed-shell steps only; from a machine-learned potential)

Start: NC(O)(F)Cc1ccc(C(F)(F)F)cc1
→ F.NC(=O)Cc1ccc(C(F)(F)F)cc1: activation energy 26.8 ± 1.1 kcal/mol, energy change -0.6 ± 1.1 kcal/mol  (loss of hydrogen fluoride)
→ N.O=C(F)Cc1ccc(C(F)(F)F)cc1: activation energy 41.0 ± 1.1 kcal/mol, energy change 7.2 ± 1.1 kcal/mol  (loss of ammonia)
→ N=C(F)Cc1ccc(C(F)(F)F)cc1.O: activation energy 61.1 ± 1.1 kcal/mol, energy change 16.7 ± 1.1 kcal/mol  (loss of water)
→ N/C(F)=C\c1ccc(C(F)(F)F)cc1.O: activation energy 68.0 ± 1.1 kcal/mol, energy change 22.5 ± 1.1 kcal/mol  (loss of water)
→ C=C1C=CC(C(F)(F)F)=CC1.N=C(O)F: activation energy 75.9 ± 1.1 kcal/mol, energy change 48.8 ± 1.1 kcal/mol
→ N[C@@]1(F)C[C@]2(C=CC(C(F)(F)F)=CC2)O1: activation energy 77.8 ± 1.1 kcal/mol, energy change 40.2 ± 1.1 kcal/mol
→ Cc1ccc(C(F)(F)F)cc1.NC(=O)F: activation energy 79.9 ± 1.1 kcal/mol, energy change -0.8 ± 1.1 kcal/mol

Start: C=CN(C)/C(C)=N/CC
→ C=C([N-]CC)/[N+](C)=C\C: activation energy 58.4 ± 0.6 kcal/mol, energy change 41.1 ± 0.6 kcal/mol  ([1,5] hydrogen shift)
→ C#C.CCN/C(C)=N/C: activation energy 64.3 ± 0.7 kcal/mol, energy change 37.1 ± 0.6 kcal/mol  (loss of acetylene)
→ CC/N=C1\CCCN1C: activation energy 75.1 ± 2.1 kcal/mol, energy change -16.8 ± 0.6 kcal/mol
→ C.C=CN(C)C(=C)N=C: activation energy 83.0 ± 0.6 kcal/mol, energy change 29.7 ± 0.6 kcal/mol  (loss of methane)
→ C/C=N\C.C=C=NCC: activation energy 83.7 ± 0.7 kcal/mol, energy change 36.1 ± 0.6 kcal/mol
→ C=C1N(C)CCN1CC: activation energy 86.8 ± 2.1 kcal/mol, energy change -3.1 ± 0.7 kcal/mol

Start: CN(C)C(N)(O)CS(C)(=O)=O
→ C=S(C)(=O)O.CN(C)C(N)=O: activation energy 34.3 ± 0.8 kcal/mol, energy change 37.7 ± 0.8 kcal/mol
→ CN(C)C1(N)CS(C)(=O)(O)O1: activation energy 50.0 ± 0.8 kcal/mol, energy change 46.6 ± 0.8 kcal/mol
→ CN(C)C(N)(O)C=S(C)(=O)O: activation energy 66.1 ± 0.8 kcal/mol, energy change 43.6 ± 0.8 kcal/mol  ([1,3] hydrogen shift)

Start: NC(O)(CO)CC1CCC1
→ N.O=C(CO)CC1CCC1: activation energy 42.1 ± 0.7 kcal/mol, energy change 7.5 ± 0.7 kcal/mol  (loss of ammonia)
→ N=C(CO)CC1CCC1.O: activation energy 57.6 ± 0.7 kcal/mol, energy change 11.6 ± 0.7 kcal/mol  (loss of water)
→ CC1CCC1.N=C(O)CO: activation energy 97.7 ± 0.7 kcal/mol, energy change 11.7 ± 0.7 kcal/mol

Start: C/C=C(\C)C#N.NC1=CC(Cl)O1
→ C/C=C(\C)C(=N)[C@@H]1C(=N)O[C@@H]1Cl: activation energy 23.1 ± 0.8 kcal/mol, energy change -23.2 ± 0.9 kcal/mol  (addition)

Start: OC(O)C(Cl)N1CC1
→ O.O=CC(Cl)N1CC1: activation energy 47.7 ± 0.6 kcal/mol, energy change 14.2 ± 0.6 kcal/mol  (loss of water)
→ Cl.O=C(O)CN1CC1: activation energy 50.7 ± 0.6 kcal/mol, energy change -3.5 ± 0.6 kcal/mol  (loss of hydrogen chloride)
→ O.O/C=C(/Cl)N1CC1: activation energy 70.8 ± 0.6 kcal/mol, energy change 18.5 ± 0.6 kcal/mol  (loss of water)
→ CC/N=C(/Cl)C(O)O: activation energy 72.4 ± 2.1 kcal/mol, energy change -12.9 ± 0.6 kcal/mol
→ O=C(O)C(Cl)N1CC1.[H][H]: activation energy 86.1 ± 0.6 kcal/mol, energy change 17.9 ± 0.6 kcal/mol  (loss of hydrogen)